Computed reactions and their energies (gas phase, electronic energies; ±0.6 kcal/mol)

Reactions of C=CC(C=C)C=C=NO
- C=C[C@@H]1[C@H]2[C]N(O)C[C@H]21: ΔE = 7.7 kcal/mol
- C=CC1=C/C(=N/O)CC1: ΔE = -49.2 kcal/mol
- C=CC(C=C)/C=C\N=O: ΔE = -1.9 kcal/mol
- C=CC1C=C(N=O)CC1: ΔE = -23.3 kcal/mol